Calculated reactions (gas phase, no zero-point energy; from a machine-learned potential)

reactant: CC#C/[CH:4]=C/[S:3][CH:2](C=[CH2:1])NC(C)=O
product: CC#C[CH:4](C=[S:3])[CH2:1]/C=[CH:2]/NC(C)=O
bonds: broken C2–S3; formed C1–C4
barrier: 23.0 ± 0.9 kcal/mol

reactant: C=C[CH:1](c1ccc(N)c[cH:4]1)[S:2]/C=[CH:3]\OC(F)(F)F
product: C=C/[CH:1]=C1/C=CC(N)=C[C@H:4]1[C@@H:3](C=[S:2])OC(F)(F)F
bonds: broken C1–S2; formed C3–C4
barrier: 44.7 ± 1.3 kcal/mol

reactant: CC[CH:2](C=[CH2:1])[S:3]/C=[CH:4]\[SiH3]
product: CC/[CH:2]=C/[CH2:1][CH:4]([SiH3])C=[S:3]
bonds: broken C2–S3; formed C1–C4
barrier: 24.4 ± 0.6 kcal/mol

reactant: FC(F)(F)c1ccc(/C=[CH:4]/[S:3][CH:2](Br)C=[CH2:1])cc1
product: Br/[CH:2]=C/[CH3:1].FC(F)(F)c1ccc(C=[C:4]=[S:3])cc1
bonds: broken C2–S3, C4–H5; formed C1–H5
barrier: 48.1 ± 1.2 kcal/mol

reactant: CS(=O)(=O)[CH:2](C=[CH2:1])[S:3]/C=C\c1ccc(Cl)cc1
product: CS(=O)(=O)/[CH:2]=C/[CH2:1][S:3]/C=C\c1ccc(Cl)cc1
bonds: broken C2–S3; formed C1–S3
barrier: 54.2 ± 2.4 kcal/mol

reactant: N/[CH:4]=C/[S:3][CH2:2]C=[CH2:1]
product: N[CH:4](C=[S:3])[CH2:1]C=[CH2:2]
bonds: broken C2–S3; formed C1–C4
barrier: 32.3 ± 0.5 kcal/mol

reactant: N/[CH:4]=[CH:3]/S[CH2:2]C=[CH2:1]
product: N[CH:4]1[CH2:1]C=[CH:2]S[CH2:3]1
bonds: broken C2–H5; formed C1–C4, C3–H5
barrier: 60.9 ± 0.5 kcal/mol